Substituent effects on [R]C1C=CCC1 with hydroxide (hydrogen transfer between molecules), computed (gas phase, electronic energies; relative to the pair in contact; products in contact; lowest routes found; from a machine-learned potential)

R = isopropyl: CC(C)C1C=CCC1.[OH-] → CC(C)[C-]1C=CCC1.O

| R | barrier (kcal/mol) | reaction energy (kcal/mol) |
|---|---|---|
| methylsulfinyl | 6.5 ± 0.6 | -2.2 ± 0.6 |
| fluoro | 8.7 ± 0.5 | 6.2 ± 0.5 |
| trimethylsilyl | 4.3 ± 0.7 | -3.9 ± 0.7 |
| chloro | 3.4 ± 0.5 | -1.5 ± 0.5 |
| isopropyl | 7.5 ± 0.4 | 3.7 ± 0.4 |
| vinyl | 5.4 ± 0.3 | -10.8 ± 0.4 |
| propargyl | 6.9 ± 0.4 | 2.9 ± 0.4 |
| bromo | 3.1 ± 0.5 | -2.3 ± 0.5 |